Easiest reactions found, calculated (gas phase, electronic energies; relative to separate molecules; closed-shell steps only; ±4 kJ/mol)

product, reaction energy, barrier (kJ/mol)

**C#CC(=C)C#C.C[C@@H]1NC[C@H]1O**
C#CC(C)(C#C)N1C[C@@H](O)[C@@H]1C	-79	366